Loss of ammonia, calculated barrier and reaction energy (electronic energies, gas phase; products apart; closed-shell steps only; machine-learned potential)

(barrier, reaction energy; kJ/mol)
CCO/C(CN)=C(/C)CC | C=C(CC)C(=C)OCC.N | 253 ± 3 | 35 ± 3
NNCC(O)F | N.N=CC(O)F | 268 ± 2 | -41 ± 2
C=NNC(C=O)(CCl)C(N)N | C=NNC(C=N)(C=O)CCl.N | 252 ± 3 | 82 ± 3
CC(C=S)(CCO)NCN | C=NC(C)(C=S)CCO.N | 239 ± 3 | 57 ± 3
C[C@@H](N)C[C@](C)(F)CO | C=CCC(C)(F)CO.N | 325 ± 3 | 74 ± 3
CC1=CC(N)(CN)CCO1 | CC1=CC(CN)=CCO1.N | 304 ± 3 | 68 ± 3
C=C(C)[C@@H](O)[C@@H](C)CCN | C=C[C@H](C)[C@H](O)C(=C)C.N | 313 ± 3 | 60 ± 3
CC/C=C(\N)[C@@H](C)[C@H](C)C#N | CCC#C[C@@H](C)[C@H](C)C#N.N | 483 ± 3 | 126 ± 3
CC1=CNC1C(=N)N | CC1=CNC1C#N.N | 275 ± 2 | 57 ± 2
C[C@@H](S)C[C@@H](CS)CNN | C[C@@H](S)C[C@@H]1CNSC1.N | 280 ± 9 | -55 ± 3
CCC(N)/C(F)=N/C | C/C=C/C(F)=N/C.N | 305 ± 2 | 53 ± 2
C=C(/C=C/C)C(C)(C)N | C=C(C)C(=C)/C=C/C.N | 300 ± 3 | 56 ± 3